Calculated start, saddle point and product (gas phase, electronic energies; ±0.02 eV)

C=C(C)OCCOC(C)N → C=COC(C)N.CC(C)=O (loss of acetone)

25
reactant, positions in Å
C -0.930 -1.326 -1.726
C -1.811 -0.688 -0.957
C -3.266 -0.531 -1.259
O -1.428 -0.157 0.260
C -1.114 1.238 0.206
C 0.321 1.505 -0.200
O 1.246 1.274 0.848
C 1.602 -0.078 1.064
C 2.435 -0.076 2.328
N 2.286 -0.593 -0.112
H 0.109 -1.397 -1.440
H -1.252 -1.778 -2.652
H -3.512 -0.962 -2.226
H -3.551 0.521 -1.264
H -3.857 -1.022 -0.486
H -1.289 1.627 1.207
H -1.787 1.744 -0.492
H 0.416 2.564 -0.444
H 0.584 0.920 -1.081
H 0.704 -0.686 1.198
H 3.319 0.543 2.180
H 2.751 -1.090 2.572
H 1.864 0.326 3.162
H 2.391 -1.596 -0.039
H 3.215 -0.192 -0.171

25
transition state, 2.09 eV above the reactant
C -1.889 0.534 0.255
C -1.669 0.883 -1.078
C -2.729 0.663 -2.124
O -0.478 1.107 -1.473
C 0.416 -0.707 -1.511
C 0.068 -1.338 -0.308
O 0.970 -1.330 0.762
C 1.456 -0.065 1.178
C 2.948 -0.224 1.399
N 0.708 0.336 2.360
H -1.205 0.880 1.018
H -2.887 0.268 0.580
H -2.506 -0.257 -2.672
H -3.725 0.582 -1.693
H -2.710 1.480 -2.843
H 1.357 -0.195 -1.628
H -0.092 -1.000 -2.416
H -0.398 -2.314 -0.378
H -1.011 -0.655 0.028
H 1.261 0.686 0.409
H 3.124 -1.015 2.127
H 3.379 0.703 1.775
H 3.447 -0.494 0.469
H 1.030 1.243 2.677
H 0.892 -0.323 3.107

25
product, -0.41 eV relative to the reactant
C -2.304 0.238 0.928
C -1.768 1.298 0.004
C -2.412 1.404 -1.351
O -0.863 2.039 0.336
C 0.659 -1.472 -1.785
C 0.275 -1.819 -0.551
O 0.601 -1.277 0.636
C 1.493 -0.139 0.635
C 2.921 -0.627 0.544
N 1.252 0.555 1.861
H -1.590 0.025 1.718
H -3.237 0.600 1.364
H -2.185 0.502 -1.919
H -3.496 1.463 -1.250
H -2.035 2.275 -1.879
H 1.348 -0.671 -2.003
H 0.268 -2.042 -2.613
H -0.402 -2.651 -0.403
H -2.533 -0.673 0.377
H 1.221 0.468 -0.233
H 3.162 -1.184 1.448
H 3.602 0.218 0.450
H 3.056 -1.282 -0.314
H 0.617 1.330 1.730
H 2.106 0.869 2.292

Bond lengths, start to saddle to product (Å; atoms in order): O4-C5 1.43, 2.02, 4.37; C6-H19 1.09, 1.32, 3.17; C1-H19 2.78, 1.50, 1.09


C#C[C@@]1(C=O)CC[C@H]1C → C=C=C(C=O)CCC=C

19
reactant, positions in Å
C -2.346 -1.362 -0.363
C -1.510 -0.502 -0.234
C -0.517 0.551 -0.102
C -0.749 1.639 -1.126
O -0.359 2.771 -0.981
C -0.277 1.000 1.363
C 0.898 0.009 1.453
C 0.970 0.007 -0.086
C 1.309 -1.266 -0.818
H -3.083 -2.120 -0.469
H -1.271 1.330 -2.048
H 0.059 2.035 1.364
H -1.114 0.872 2.042
H 0.568 -0.962 1.822
H 1.787 0.321 1.995
H 1.600 0.834 -0.417
H 0.635 -2.070 -0.526
H 1.239 -1.140 -1.898
H 2.329 -1.570 -0.580

19
transition state, 1.69 eV above the reactant
C -1.595 -1.573 -0.553
C -1.561 -0.377 -0.173
C -0.846 0.764 0.049
C -0.919 1.813 -0.985
O -0.419 2.912 -0.870
C -0.182 1.076 1.382
C 0.996 0.105 1.323
C 1.126 -0.103 -0.172
C 1.118 -1.385 -0.747
H -2.219 -2.432 -0.691
H -1.436 1.514 -1.912
H 0.151 2.112 1.351
H -0.842 0.945 2.236
H 0.734 -0.848 1.785
H 1.914 0.464 1.790
H 1.451 0.749 -0.758
H -0.175 -1.670 -0.811
H 1.478 -1.486 -1.764
H 1.390 -2.205 -0.089

19
product, -0.27 eV relative to the reactant
C -1.643 -1.673 -0.762
C -1.337 -0.462 -0.387
C -1.059 0.779 -0.048
C -1.888 1.838 -0.664
O -1.731 3.016 -0.438
C 0.014 1.194 0.922
C 1.040 0.105 1.227
C 1.921 -0.198 0.056
C 2.072 -1.403 -0.494
H -2.373 -2.256 -0.218
H -2.672 1.483 -1.353
H 0.508 2.076 0.511
H -0.468 1.528 1.842
H 0.539 -0.805 1.559
H 1.660 0.452 2.058
H 2.471 0.643 -0.357
H -1.161 -2.122 -1.621
H 2.735 -1.560 -1.331
H 1.536 -2.261 -0.111

Bond lengths, start to saddle to product (Å; atoms in order): C3-C8 1.58, 2.17, 3.14; C9-H17 1.09, 1.33, 3.50; C1-H17 3.07, 1.45, 1.08